Calculated reactions, lowest barriers found (gas phase, no zero-point energy; reactants and products apart; closed-shell steps only)

Reactant: CN(CN1CB1O)SN
Product: CN(/C=N/CBO)SN
Reaction energy: -35 ± 3 kJ/mol
Barrier: 135 ± 3 kJ/mol

Reactant: CN(CN1CB1O)SN
Product: CN1CN(C)B([O-])[NH2+]S1
Reaction energy: -124 ± 3 kJ/mol
Barrier: 219 ± 3 kJ/mol

Reactant: CN(CN1CB1O)SN
Product: CN(B=O)CN(C)SN
Reaction energy: -115 ± 3 kJ/mol
Barrier: 220 ± 3 kJ/mol

Reactant: C#C/C=C\CCl.CN=[N+]=[N-]
Product: C#C[C@H]1[C@@H](CCl)N=NN1C
Reaction energy: -104 ± 3 kJ/mol
Barrier: 74 ± 3 kJ/mol

Reactant: C#C/C=C\CCl.CN=[N+]=[N-]
Product: Cn1nncc1/C=C\CCl
Reaction energy: -288 ± 3 kJ/mol
Barrier: 76 ± 3 kJ/mol

Reactant: C#C/C=C\CCl.CN=[N+]=[N-]
Product: Cn1cc(/C=C\CCl)nn1
Reaction energy: -292 ± 3 kJ/mol
Barrier: 82 ± 3 kJ/mol

Reactant: C#C/C=C\CCl.CN=[N+]=[N-]
Product: C#C[C@H]1N=NN(C)[C@H]1CCl
Reaction energy: -96 ± 3 kJ/mol
Barrier: 85 ± 3 kJ/mol

Reactant: C#C/C=C\CCl.CN=[N+]=[N-]
Product: C#C[C@H]1[C@@H](CCl)N1C.N#N
Reaction energy: -227 ± 3 kJ/mol
Barrier: 131 ± 3 kJ/mol

Reactant: C#C/C=C\CCl.CN=[N+]=[N-]
Product: C/N=C/C(/C=C\CCl)=[N+]=[N-]
Reaction energy: -183 ± 3 kJ/mol
Barrier: 217 ± 9 kJ/mol

Reactant: CC(=O)O.CS(=O)(=O)/C=C/CCl
Product: CC(=O)OC(C=S(C)(=O)O)CCl
Reaction energy: 110 ± 4 kJ/mol
Barrier: 167 ± 4 kJ/mol

Reactant: C=P.CC#C/C=C/CCl
Product: CC1=C=CC(CCl)PC1
Reaction energy: -113 ± 3 kJ/mol
Barrier: 51 ± 3 kJ/mol

Reactant: C=P.CC#C/C=C/CCl
Product: CPC(C)=C=C=CCCl
Reaction energy: -91 ± 3 kJ/mol
Barrier: 84 ± 3 kJ/mol

Reactant: C=P.CC#C/C=C/CCl
Product: CC#CC(/C=C\Cl)CP
Reaction energy: -90 ± 3 kJ/mol
Barrier: 100 ± 3 kJ/mol

Reactant: CO.Cl/C=C/CCl
Product: COC(CCl)CCl
Reaction energy: -78 ± 2 kJ/mol
Barrier: 222 ± 2 kJ/mol

Reactant: CO.Cl/C=C/CCl
Product: COC(Cl)CCCl
Reaction energy: -102 ± 2 kJ/mol
Barrier: 227 ± 2 kJ/mol

Reactant: CO.Cl/C=C/CCl
Product: C[C@H](Cl)[C@H](O)CCl
Reaction energy: -140 ± 2 kJ/mol
Barrier: 331 ± 2 kJ/mol

Reactant: C=COSCC.CP(C)C=C=O
Product: CCSO[C@H]1C[C@@H](P(C)C)C1=O
Reaction energy: -79 ± 4 kJ/mol
Barrier: 155 ± 4 kJ/mol

Reactant: C=C1OCCSP1O
Product: C=C(OCCS)P=O
Reaction energy: 100 ± 2 kJ/mol
Barrier: 186 ± 2 kJ/mol

Reactant: C=C1OCCSP1O
Product: C=CSP(O)C(C)=O
Reaction energy: -29 ± 2 kJ/mol
Barrier: 187 ± 2 kJ/mol

Reactant: FC/C=C/CCl.NO
Product: NOC(CF)CCCl
Reaction energy: -79 ± 2 kJ/mol
Barrier: 210 ± 2 kJ/mol

Reactant: FC/C=C/CCl.NO
Product: ONC(CF)CCCl
Reaction energy: -94 ± 2 kJ/mol
Barrier: 215 ± 2 kJ/mol

Reactant: FC/C=C/CCl.NO
Product: NOC(CCl)CCF
Reaction energy: -86 ± 2 kJ/mol
Barrier: 215 ± 2 kJ/mol